Calculated reaction energies (gas phase, no zero-point energy; reactants and products apart; machine-learned potential, ±0.03 eV)

**C=NC1=C(C)C(O)(O)C1**

| product | reaction energy (eV) |
|---|---|
| C=NC(=C)C(C)=C(O)O | -0.58 |
| C=C1/C(=N\C)CC1(O)O | 0.06 |
| C=NC1=C(C)C(=O)C1.O | 0.09 |
| CC12CN=C1CC2(O)O | 1.25 |
| C=N/C(=C\C)CC(=O)O | -1.24 |


**C=NC1OC1=C.N=CC1(O)N=N1**

| product | reaction energy (eV) |
|---|---|
| C=C1C=NCNC(C2(O)N=N2)O1 | -2.00 |
| C=C1O/C1=N\CN1NC1(O)C=N | -0.25 |